Isomers, calculated energies in kJ/mol (gas phase, no zero-point energy; best shapes found; from a machine-learned potential)

isomer,energy
NC#CC(O)(O)F,0
NC(O)=C=C(O)F,2 ± 2
NC(F)=C=C(O)O,9 ± 2

isomer,energy
C[C@@H]1C[C@@](F)(Br)[C@H](S)C[C@@H]1C,0
C=C[C@@H](C)C[C@@H](S)[C@](C)(F)Br,81 ± 3
C=CC[C@@](F)(Br)[C@H](S)CCC,95 ± 3

isomer,energy
C=CO[SiH2]OCP(C)C,0
CP(C)CO[SiH2]CC=O,71 ± 3
CP(C)CO[SiH2]C1CO1,188 ± 3
CP(C)CO/[SiH]=C\CO,206 ± 3

isomer,energy
P[C@@H]1OCN=C[C@@H]1Cl,0
C=NCC(Cl)C(=O)P,14 ± 2
C=N/C=C(/Cl)C(O)P,46 ± 2
OC/N=C\C(Cl)C=P,57 ± 2

isomer,energy
Cc1noc(O)n1,0
Cc1nc(=O)o[nH]1,16 ± 2
C/C(N=C=O)=N/O,41 ± 2
CC(N=O)N=C=O,126 ± 2

isomer,energy
N=CCCOCF,0
NC/C=C/OCF,17 ± 2
N[C@@H]1C[C@H]1OCF,53 ± 2
NCC/C=[O+]/[CH-]F,237 ± 9

isomer,energy
CCS/C=N/C#N,0
C/C=C/SN=C=N,77 ± 2
C/C=C\SN=C=N,79 ± 2
C/C=C/N(S)C#N,86 ± 2
CCC1SN1C#N,97 ± 2
CC/C=[N+](\[S-])C#N,123 ± 2

isomer,energy
C#C[SiH2]OCc1ccc(C#N)cc1,0
C#C[Si@@H]1OCC2=CCC(C#N)=C[C@H]21,41 ± 4
N#CC1=C[C@@H]2C=C3[SiH2]OCC2=C[C@@H]13,211 ± 4
N#CC1=CCC2(C=C=[SiH]OC2)C=C1,251 ± 4

isomer,energy
C=C=CP(F)CC,0
C=C(CF)/P=C/C,70 ± 2
CCPC#CCF,118 ± 2
CCP1=CC=1CF,126 ± 2

isomer,energy
C/C(Br)=C/C(Cl)=C/NPCl,0
C/C(Br)=C\C(Cl)=C/NPCl,4 ± 3
C=C(Br)/C=C(\Cl)CNPCl,32 ± 3
ClPNCC1(Cl)C=C(Br)C1,46 ± 3
C=C(Br)CC1(Cl)CN1PCl,103 ± 3